Calculated reactions, lowest barriers found (gas phase, no zero-point energy; reactants and products apart)

reactant: COC(=O)/C=C/C1CO1.c1c[nH]cn1
product: COC(=O)[C@@H]1[C@@H]([C@H]2CO2)[C@@H]2C=N[C@H]1N2
barrier: 0.96 ± 0.04 eV
reaction energy: -0.16 ± 0.04 eV

reactant: COC(=O)/C=C/C1CO1.c1c[nH]cn1
product: COC(=O)C[C@@H]([C@H]1CO1)n1ccnc1
barrier: 2.27 ± 0.04 eV
reaction energy: -0.83 ± 0.04 eV

reactant: COC(=O)/C=C/C1CO1.c1c[nH]cn1
product: O=C(/C=C/[C@@H]1CO1)OC[C@H]1C=NCN1
barrier: 3.00 ± 0.04 eV
reaction energy: 0.20 ± 0.04 eV

reactant: COC(=O)/C=C/C1CO1.c1c[nH]cn1
product: COC(=O)[C@@H](C[C@@H]1CO1)n1ccnc1
barrier: 3.19 ± 0.04 eV
reaction energy: -0.75 ± 0.04 eV

reactant: BCCC(C)(C)C=C
product: CC1(C)CCBCC1
barrier: 0.25 ± 0.02 eV
reaction energy: -1.10 ± 0.02 eV

reactant: BCCC(C)(C)C=C
product: BC=C.CC=C(C)C
barrier: 2.04 ± 0.02 eV
reaction energy: 1.02 ± 0.02 eV

reactant: BCCC(C)(C)C=C
product: C=CC(C)(C)CBC
barrier: 2.43 ± 0.02 eV
reaction energy: -0.28 ± 0.02 eV

reactant: BCCC(C)(C)C=C
product: BCCC(=C)C=C.C
barrier: 3.69 ± 0.09 eV
reaction energy: 0.97 ± 0.02 eV

reactant: BCCC(C)(C)C=C
product: BC1CCC(C)(C)C1
barrier: 3.87 ± 0.03 eV
reaction energy: -0.41 ± 0.02 eV

reactant: BCCC(C)(C)C=C
product: BCCC(=C)C.C=C
barrier: 4.62 ± 0.09 eV
reaction energy: 1.33 ± 0.03 eV

reactant: CCCC=C=S.O=C1[C@@H]2[C@@H](S)[C@H]12
product: CCCCC(=S)S[C@@H]1[C@H]2C(=O)[C@@H]12
barrier: 1.62 ± 0.04 eV
reaction energy: -1.49 ± 0.04 eV

reactant: CCCC=C=S.O=C1[C@@H]2[C@@H](S)[C@H]12
product: CC/C=C/C(=S)[C@]1(O)[C@@H]2[C@@H](S)[C@@H]21
barrier: 1.76 ± 0.04 eV
reaction energy: -0.91 ± 0.04 eV

reactant: CCCC=C=S.O=C1[C@@H]2[C@@H](S)[C@H]12
product: CCC[C@@H](C=S)OC1=C2[C@H]1[C@H]2S
barrier: 2.76 ± 0.04 eV
reaction energy: 0.87 ± 0.04 eV

reactant: CCCC=C=S.O=C1[C@@H]2[C@@H](S)[C@H]12
product: O[C@@]1(CCCC=C=S)[C@@H]2[C@@H](S)[C@@H]21
barrier: 3.12 ± 0.04 eV
reaction energy: -0.60 ± 0.04 eV